Calculated relative energies of isomers, kJ/mol (electronic energies, gas phase; best shapes found; from a machine-learned potential)

CCC(=O)CNC(=O)[Si](C)(C)C < C[Si](C)(C)C1=CCC(O)(CN)O1 < C[Si](C)(C)C(=O)CCC(=O)CN < C[Si](C)(C)C1(O)CC=C(CN)O1 < C[Si](C)(C)C(=O)CC/C(O)=C\N
0, 57 ± 4, 66 ± 4, 95 ± 4, 112 ± 4

C[C@@H]1C[C@H](CN)C1=O < C=C/C(=C\CN)OC < C=C/C(=C/CN)OC < COC1=CCC1CN < CO[C@@]12CC[C@@H]1CN2
0, 88 ± 2, 96 ± 2, 110 ± 2, 131 ± 2

O=C(Br)CCC(=O)c1ccco1 < O=C(Br)C/C=C(\O)c1ccco1 < OC1(c2ccco2)CC=C(Br)O1 < O=CC=C=CC(=O)CCC(=O)Br
0, 43 ± 4, 91 ± 4, 134 ± 4

OCc1cccc(CCl)c1 < ClCC1=CC2(CC=C1)CO2 < ClC[C@@H]1C=CC=C2CO[C@H]21
0, 171 ± 3, 208 ± 3

CC(=O)OC1CCC(=O)O1 < CC(=O)OC(=O)CCC=O < CC(=O)OC1(O)CC=CO1 < CC(=O)OC1=CCC(O)O1 < CC(=O)O/C(O)=C\CC=O < C=C(O)OC(=O)CCC=O
0, 56 ± 2, 82 ± 2, 119 ± 2, 130 ± 2, 137 ± 2

O=C1C=CNC(=O)CC1 < C#CC(=O)CCC(N)=O < O=C1CCC(O)=C=CN1 < C#CC1(O)CCC(=N)O1 < C#CC1(O)CC=C(N)O1 < NC12CCC(=C=CO1)O2
0, 135 ± 3, 167 ± 3, 185 ± 3, 231 ± 3, 367 ± 3